Isomers, calculated energies in kcal/mol (gas phase, no zero-point energy; best shapes found; from a machine-learned potential, ±0.6 kcal/mol)

| isomer | energy |
|---|---|
| C=C1C(C)=C(Cl)C1C | 0 |
| C=C=C(C)/C(Cl)=C/C | 10 |
| C=C1[C@@]2(C)[C@H](C)[C@]12Cl | 29 |
| CC1=C(C)C(Cl)=C1C | 31 |

| isomer | energy |
|---|---|
| CN(C)C1=NC(=O)C1(C)C | 0 |
| CC(C)=C(N=C=O)N(C)C | 1 |
| C=C(C)/C(=N\C=O)N(C)C | 8 |
| C=[N+](C)C(/N=C\[O-])=C(C)C | 38 |